Calculated reaction path (gas phase, no zero-point energy; ±0.6 kcal/mol)

CCC1=C[C@H](C)S[C@@H]1O → CC/C(C=O)=C/C(C)S

Reactant (Å):
C -2.2 -1.9 0.3
C -1.9 -0.4 0.1
C -0.4 -0.2 0.0
C 0.3 0.5 0.9
C 1.8 0.6 0.6
C 2.2 2.1 0.6
S 2.1 -0.2 -0.9
C 0.4 -0.7 -1.2
O -0.2 -0.2 -2.4
H -3.3 -2.1 0.4
H -1.7 -2.3 1.2
H -1.9 -2.5 -0.6
H -2.3 0.1 1.0
H -2.3 -0.1 -0.8
H -0.1 0.9 1.8
H 2.4 0.1 1.4
H 2.1 2.6 1.5
H 3.3 2.2 0.4
H 1.7 2.6 -0.2
H 0.3 -1.8 -1.3
H 0.0 0.7 -2.4

Transition state (Å), 51.1 kcal/mol above it:
C -2.2 -2.0 0.4
C -1.9 -0.5 0.2
C -0.4 -0.3 0.0
C 0.3 0.5 0.8
C 1.8 0.8 0.5
C 2.1 2.2 0.4
S 2.1 -0.2 -1.0
C 0.1 -0.8 -1.3
O -0.1 -0.0 -2.4
H -3.2 -2.2 0.6
H -1.6 -2.4 1.3
H -1.9 -2.6 -0.5
H -2.2 0.0 1.1
H -2.4 -0.2 -0.6
H -0.1 0.9 1.7
H 2.4 0.3 1.3
H 1.8 2.7 1.3
H 3.1 2.4 0.1
H 1.4 2.7 -0.4
H 0.1 -1.8 -1.4
H 1.2 0.5 -2.0

Product (Å), at 11.7 kcal/mol:
C -2.7 -0.6 0.6
C -2.0 0.1 -0.6
C -0.6 -0.3 -0.6
C 0.4 0.5 -0.2
C 1.9 0.3 -0.1
C 2.4 0.7 1.3
S 2.8 1.2 -1.4
C -0.2 -1.7 -1.0
O -1.1 -2.5 -1.4
H -3.8 -0.3 0.6
H -2.3 -0.2 1.6
H -2.7 -1.6 0.6
H -2.1 1.1 -0.5
H -2.5 -0.3 -1.5
H 0.1 1.5 0.1
H 2.1 -0.8 -0.2
H 1.8 0.2 2.1
H 3.4 0.5 1.4
H 2.2 1.8 1.5
H 0.8 -2.0 -1.0
H 2.4 2.4 -1.0

Bond lengths, start to saddle to product (Å; atoms in order): S7-C8 1.82, 2.11, 4.19; O9-H21 0.96, 1.42, 6.03; S7-H21 2.75, 1.53, 1.34


CCC1(O)C[SiH2]SC1=S → C=C(CC)C(=S)S[SiH2]O

Reactant (Å):
C 2.0 1.3 -0.9
C 1.4 -0.1 -0.5
C -0.1 0.0 0.0
O -0.9 0.9 -0.8
C -0.8 -1.3 -0.1
Si -2.5 -1.1 0.7
S -1.8 0.3 2.2
C -0.2 0.5 1.5
S 1.0 1.2 2.4
H 2.0 2.0 -0.1
H 3.0 1.1 -1.2
H 1.5 1.7 -1.8
H 2.0 -0.5 0.3
H 1.4 -0.7 -1.3
H -0.5 1.8 -0.7
H -0.8 -1.6 -1.2
H -0.2 -2.1 0.4
H -3.5 -0.5 -0.2
H -3.0 -2.3 1.3

Transition state (Å), 36.6 kcal/mol above it:
C 1.6 1.5 -1.0
C 1.4 -0.0 -0.6
C 0.3 -0.3 0.3
O -1.1 0.4 -0.7
C -0.4 -1.6 0.2
Si -2.2 -0.6 0.3
S -1.5 0.2 2.2
C 0.1 0.3 1.6
S 1.4 0.9 2.4
H 1.6 2.1 -0.1
H 2.5 1.6 -1.5
H 0.8 1.8 -1.7
H 2.3 -0.3 -0.1
H 1.4 -0.6 -1.5
H -1.4 1.3 -0.7
H -0.2 -2.2 -0.7
H -0.4 -2.2 1.2
H -3.4 0.2 -0.1
H -3.0 -1.9 0.5

Product (Å), at -13.5 kcal/mol:
C 1.5 1.0 -1.2
C 1.8 -0.3 -0.4
C 0.7 -0.7 0.5
O -2.0 1.1 -0.9
C 0.0 -1.9 0.3
Si -2.6 0.2 0.3
S -1.4 0.4 2.1
C 0.3 0.2 1.6
S 1.4 1.0 2.5
H 1.3 1.8 -0.5
H 2.4 1.3 -1.8
H 0.6 0.8 -1.8
H 2.7 -0.1 0.2
H 2.0 -1.1 -1.1
H -1.8 2.0 -0.8
H 0.3 -2.6 -0.5
H -0.8 -2.2 1.0
H -3.9 0.6 0.7
H -2.6 -1.2 -0.3

Bond lengths, start to saddle to product (Å; atoms in order): C3-O4 1.43, 1.86, 3.49; C5-Si6 1.87, 2.06, 3.30; O4-Si6 2.93, 1.79, 1.63


N#CC1CCC1=C=C=O → O=C1C#CCCC=C=N1 ([3,3] sigmatropic shift)

Reactant (Å):
N -1.7 -1.3 2.2
C -1.3 -0.6 1.3
C -0.9 0.2 0.3
C -0.0 1.5 0.6
C 0.9 1.1 -0.6
C 0.4 -0.3 -0.5
C 0.8 -1.5 -0.8
C 0.5 -2.7 -0.7
O 0.4 -3.9 -0.7
H -1.7 0.4 -0.4
H 0.4 1.5 1.5
H -0.6 2.5 0.5
H 0.7 1.6 -1.5
H 2.0 1.2 -0.4

Transition state (Å), 37.5 kcal/mol above it:
N -1.2 -1.8 1.3
C -1.3 -0.7 1.0
C -1.1 0.5 0.3
C 0.0 1.5 0.5
C 0.9 1.1 -0.7
C 0.6 -0.3 -0.7
C 0.8 -1.5 -0.5
C 0.1 -2.6 0.1
O 0.1 -3.8 0.2
H -1.9 0.7 -0.5
H 0.5 1.3 1.4
H -0.3 2.5 0.5
H 0.5 1.6 -1.6
H 2.0 1.3 -0.6

Product (Å), at 15.9 kcal/mol:
N -0.9 -1.8 1.2
C -1.2 -0.7 0.8
C -1.3 0.6 0.4
C -0.0 1.4 0.4
C 0.9 1.0 -0.7
C 1.1 -0.4 -0.7
C 0.8 -1.6 -0.4
C -0.0 -2.5 0.2
O -0.1 -3.7 0.1
H -2.2 0.9 -0.1
H 0.5 1.3 1.4
H -0.3 2.5 0.4
H 0.5 1.4 -1.7
H 1.9 1.5 -0.6

Bond lengths, start to saddle to product (Å; atoms in order): C3-C6 1.53, 2.08, 2.78; N1-C8 3.90, 1.92, 1.46